Calculated reactions, lowest barriers found (electronic energies, gas phase; closed-shell steps only; machine-learned potential)

BC1=NCC(C)C1=O
* BC1=C([O-])C(C)C=[NH+]1, activation energy 2.31 ± 0.03 eV, ΔE = -0.05 ± 0.02 eV  ([1,2] hydrogen shift)
* B/C=N/CC(C)=C=O, activation energy 3.23 ± 0.03 eV, ΔE = +1.24 ± 0.02 eV
* BC1=NCC(C)=C1O, activation energy 3.33 ± 0.03 eV, ΔE = +0.22 ± 0.02 eV  ([1,3] hydrogen shift)

CC1=C(Cl)CNS1
* CC1=S=NCC1Cl, activation energy 2.49 ± 0.02 eV, ΔE = +0.72 ± 0.02 eV  ([1,4] hydrogen shift)
* CC(=S)C(Cl)C=N, activation energy 3.18 ± 0.02 eV, ΔE = +0.13 ± 0.02 eV
* CC(=S)/C(Cl)=C\N, activation energy 3.34 ± 0.02 eV, ΔE = -0.41 ± 0.02 eV
* C=NS/C(C)=C/Cl, activation energy 3.83 ± 0.02 eV, ΔE = +0.63 ± 0.02 eV

CN(C)C/C(N=O)=N/N
* CN(C)/C=C(\N=[NH2+])[N-]O, activation energy 1.81 ± 0.09 eV, ΔE = +0.55 ± 0.09 eV  ([1,4] hydrogen shift)
* CN(C)C/C(N=N)=N\O, activation energy 2.05 ± 0.09 eV, ΔE = -0.31 ± 0.09 eV  ([1,5] hydrogen shift)
* CN(C)C/C(=N/[O-])[NH+]=N, activation energy 2.93 ± 0.09 eV, ΔE = +0.33 ± 0.09 eV  ([1,2] hydrogen shift)

C=C1CCN=C1P
* C=C1CCNC1=P, activation energy 1.90 ± 0.02 eV, ΔE = -0.05 ± 0.02 eV  ([1,3] hydrogen shift)
* CC1=C(P)N=CC1, activation energy 3.26 ± 0.02 eV, ΔE = -0.13 ± 0.02 eV  ([1,5] hydrogen shift)
* C=CCCN=C=P, activation energy 3.63 ± 0.02 eV, ΔE = +0.82 ± 0.02 eV
* P[C@@]12C[C@@H]1CC=N2, activation energy 3.89 ± 0.09 eV, ΔE = +0.38 ± 0.02 eV